Calculated reactions, lowest barriers found (gas phase, electronic energies; products apart; machine-learned potential, ±0.7 kcal/mol)

CC(O)(O)C[BH2-][OH+]OCC1CC1
- CC(O)(O)CBOCC1CC1.O: ΔE -87 kcal/mol   barrier 29 kcal/mol  (loss of water)

---

C=CC(CC(=O)O)S(C)=O
- CSOC/C=C/CC(=O)O: ΔE +4 kcal/mol   barrier 25 kcal/mol  ([2,3] sigmatropic shift)
- C/C=C/CC(=O)O.C=S=O: ΔE +15 kcal/mol   barrier 39 kcal/mol
- C=C[C-](CC(=O)O)[S+](C)O: ΔE +21 kcal/mol   barrier 55 kcal/mol  ([1,3] hydrogen shift)
- C=CC(=C)SC.O=C(O)O: ΔE -6 kcal/mol   barrier 55 kcal/mol
- CC1OC(=O)CC1S(C)=O: ΔE -11 kcal/mol   barrier 58 kcal/mol
- C=C[C-]1CC(O)(O)O[S+]1C: ΔE +40 kcal/mol   barrier 60 kcal/mol
- CS(=O)C1CCOC(=O)C1: ΔE -5 kcal/mol   barrier 65 kcal/mol
- C=C(O)O.C=C=CS(C)=O: ΔE +62 kcal/mol   barrier 83 kcal/mol
- C[S+]1OCC[C-]1CC(=O)O: ΔE +29 kcal/mol   barrier 89 kcal/mol